Easiest reactions found, calculated (electronic energies, gas phase; reactants and products apart)

# COC(C=N)CN

| product | reaction energy (kcal/mol) | barrier (kcal/mol) |
|---|---|---|
| C=N.CO/C=C/N | 27.5 ± 0.5 | 51.1 ± 0.5 |
| C=N.CO/C=C\N | 24.8 ± 0.5 | 53.3 ± 0.5 |
| C=O.N/C=C\CN | 11.1 ± 0.5 | 53.7 ± 0.5 |
| CNCC(O)C=N | -5.4 ± 0.5 | 76.5 ± 0.5 |
| CO.N=C=CCN | 23.8 ± 0.5 | 87.9 ± 0.5 |

# CCC(F)=C=N.N=C=C(N)N

| product | reaction energy (kcal/mol) | barrier (kcal/mol) |
|---|---|---|
| CCC(F)(C=N)C(N)(N)C#N | -67.8 ± 0.8 | 23.4 ± 0.8 |
| CCC(F)(C=N)C(=N)C(=N)N | -68.8 ± 0.8 | 28.0 ± 0.8 |

# CC(C)C1CN1.Cl

| product | reaction energy (kcal/mol) | barrier (kcal/mol) |
|---|---|---|
| CNC(Cl)C(C)C | -27.7 ± 0.5 | 43.1 ± 0.5 |
| CC(C)CNCCl | -26.4 ± 0.5 | 47.5 ± 0.5 |
| CCC.N=CCCl | -7.7 ± 0.5 | 77.5 ± 0.6 |

# Cc1ccc(C2CN2)cc1.c1ccoc1

| product | reaction energy (kcal/mol) | barrier (kcal/mol) |
|---|---|---|
| C[C@@]12C=C[C@@]([C@H]3CN3)(C=C1)[C@@H]1OC=C[C@@H]12 | 15.8 ± 1.1 | 43.4 ± 1.1 |
| CC1=C[C@H]([C@H]2CC=CO2)/C(=C2\CN2)C=C1 | 29.3 ± 1.1 | 62.2 ± 1.1 |

# C=C(/C=C\O)CC(C)(C)CC

| product | reaction energy (kcal/mol) | barrier (kcal/mol) |
|---|---|---|
| CCC(C)(C)C/C(C)=C/C=O | -8.4 ± 0.4 | 23.0 ± 0.4 |

# CC(C)(C)C1CN1.Cl

| product | reaction energy (kcal/mol) | barrier (kcal/mol) |
|---|---|---|
| CC(C)(C)C(N)CCl | -28.8 ± 0.6 | 29.3 ± 0.6 |

# C=C(S)/C=N\C(O)=S

| product | reaction energy (kcal/mol) | barrier (kcal/mol) |
|---|---|---|
| C=C1C=NC(O)(S)S1 | -7.2 ± 0.6 | 25.3 ± 0.6 |
| O/C(S)=N/C1C=C1S | 32.4 ± 0.6 | 57.9 ± 0.6 |

# C/C=C(O)\C=C/S

| product | reaction energy (kcal/mol) | barrier (kcal/mol) |
|---|---|---|
| CC/C(O)=C/C=S | -7.2 ± 0.5 | 36.8 ± 0.5 |
| CC=C=CC=S.O | 23.6 ± 0.5 | 42.8 ± 0.5 |
| C=C/C(O)=C\CS | 1.1 ± 0.5 | 43.4 ± 0.5 |
| C[C@H]1C(O)=C[C@@H]1S | 6.2 ± 0.5 | 50.5 ± 0.5 |
| CCC(=O)/C=C\S | -14.6 ± 0.5 | 55.2 ± 0.5 |